Isomers by computed energy, kcal/mol (gas phase, electronic energies; best shapes found; from a machine-learned potential, ±0.7 kcal/mol)

C[C@@H](O)[C@@H]1CCO[C@]1(C)N  0.0
CC(=O)[C@@H](CCN)[C@@H](C)O  6.6
CC(=N)[C@@H](CCO)[C@@H](C)O  9.3